Calculated relative energies of isomers, eV (electronic energies, gas phase; best shapes found; machine-learned potential)

isomer,energy
C=N/N=C/C=S,0.00
S=CC1CN=N1,0.60 ± 0.02
S[C@H]1[C@H]2C=NN12,1.45 ± 0.02

isomer,energy
C=C(C=N)N(C)C=O,0.00
C=C(C#N)N(C)CO,0.23 ± 0.03
CN1COCC1=C=N,1.45 ± 0.02

isomer,energy
C/N=C(/N)CSON=O,0.00
CNC1=NN(O)OSC1,0.94 ± 0.03
C/N=C1\CSON(O)N1,1.25 ± 0.03

isomer,energy
C#C/C(=N\CC)NSS,0.00
C#C/C(=N\SS)NCC,0.00
C=C=C(N=S=S)NCC,0.37 ± 0.03
CCNC(=C=CS)N=S,1.01 ± 0.09

isomer,energy
CC1(C)CCC(=O)C1Br,0.00
CC1(C)CCC(O)=C1Br,0.30 ± 0.03
CCC(C)(C)C(Br)=C=O,1.14 ± 0.03
CCC(C)CC(Br)=C=O,1.24 ± 0.03
CCC1(C)CC(O)=C1Br,1.32 ± 0.03

isomer,energy
CCC1=CC[C@H](C)[C@H]1C,0.00
CC[C@H]1[C@@H]2C[C@@H](C2)[C@H]1C,0.70 ± 0.02
CC[C@H]1[C@@H]2C[C@H](C)[C@]12C,1.29 ± 0.02

isomer,energy
CC(=S)C(=O)OCC=C=N,0.00
C=C=C(N)OC(=O)C(C)=S,0.48 ± 0.03
CC(=S)C(=O)OCC#CN,0.53 ± 0.03
CC1=C2OCC(=C(N)S1)O2,1.93 ± 0.03
C=C1SC1(O)OCC#CN,1.94 ± 0.03

isomer,energy
C=C/C(C)=C\C(=C)S,0.00
CC#C/C(C)=C\CS,0.42 ± 0.02
C=CC(C)=C=C(C)S,0.48 ± 0.02
C/C=C(/C)C1=C(C)S1,0.88 ± 0.02
CC(=S)C1=C(C)C1C,1.02 ± 0.02

isomer,energy
CCC1=NCCCO1,0.00
C1CNC2(CC2)OC1,1.00 ± 0.02
C=CCNC1(O)CC1,1.56 ± 0.02
OCCCN=C1CC1,1.87 ± 0.02
OCCCNC1=CC1,2.55 ± 0.02
[CH-]1CC12[NH2+]CCCO2,4.25 ± 0.02

isomer,energy
O=C1S[C@]12C[SiH2]C[C@@H]2Cl,0.00
O=C=C1SC[SiH2]CC1Cl,0.11 ± 0.03
C=[SiH]CC(Cl)C(=S)C=O,1.78 ± 0.03
OC#CSC[SiH2]/C=C/Cl,2.24 ± 0.03